Reactions found by calculation (gas phase, electronic energies; reactants and products apart; ±0.03 eV)

CO[P:1](OC)(OC)=[O:2].[NH3:3]>>CO[P:1](OC)(OC)([OH:2])[NH2:3]
broken N3-H4; formed P1-N3, O2-H4
activation energy 1.74 eV   ΔE = +0.70 eV

CO[P:1](=O)(OC)[O:2]C.[NH3:3]>>CO[P:1](=O)(OC)[NH2:3].C[OH:2]
broken P1-O2, N3-H4; formed P1-N3, O2-H4
activation energy 2.01 eV   ΔE = +0.38 eV

COP(OC)(=[O:1])[O:2][CH3:3].[NH3:4]>>COP(OC)([OH:1])=[O:2].[CH3:3][NH2:4]
broken O2-C3, N4-H5; formed O1-H5, C3-N4
activation energy 2.54 eV   ΔE = -0.04 eV